Reactions found by calculation (electronic energies, gas phase; relative to separate molecules)

OC#CC1=C[CH2:1][CH2:2]1>>OC#CC(C=[CH2:1])=[CH2:2]
broken C1–C2
barrier 36 ± 1 kcal/mol, energy change -8 ± 1 kcal/mol

C([OH:1])#[C:2]C1=CCC1>>C(=[O:1])=[CH:2]C1=CCC1
broken O1–H3; formed C2–H3
barrier 59 ± 1 kcal/mol, energy change -31 ± 1 kcal/mol

O[C:1]#CC1=C[CH2:2]C1>>O[CH:1]=C=C1C=[CH:2]C1
broken C2–H3; formed C1–H3
barrier 76 ± 1 kcal/mol, energy change -5 ± 1 kcal/mol

O[C:1]#CC1=[CH:2]C[CH2:3]1>>O[CH:1]=C=C1[C@@H:2]2C[C@H:3]12
broken C3–H4; formed C1–H4, C2–C3
barrier 79 ± 1 kcal/mol, energy change 19 ± 1 kcal/mol

O[C:1]#C[C:2]1=CC[CH2:3]1>>O[C:1]1=C=[C:2]=CC[CH2:3]1
broken C2–C3; formed C1–C3
barrier 82 ± 1 kcal/mol, energy change 12 ± 1 kcal/mol

* * *

O=[C:1]=[CH:2]SC=S.OC(P)=[C:3]=C[SH:4]>>O=[C:1]([CH2:2]SC=S)/[C:3](C=[S:4])=C(/O)P
broken S4–H5; formed C1–C3, C2–H5
barrier 7 ± 1 kcal/mol, energy change -51 ± 1 kcal/mol

O=[C:1]=[CH:2]SC=S.PC(=C=CS)[OH:3]>>O=[C:1]([CH2:2]SC=S)[O:3]C(P)=C=CS
broken O3–H4; formed C1–O3, C2–H4
barrier 32 ± 1 kcal/mol, energy change -36 ± 1 kcal/mol

O=[C:1]=[CH:2]SC=S.OC(P)=C=C[SH:3]>>O=[CH:1][CH:2](SC=S)[S:3]C=C=C(O)P
broken S3–H4; formed C1–H4, C2–S3
barrier 41 ± 2 kcal/mol, energy change -23 ± 1 kcal/mol

O=[C:1]=[CH:2]SC=S.OC(=C=CS)[PH2:3]>>O=[C:1]([CH2:2]SC=S)[PH:3]C(O)=C=CS
broken P3–H4; formed C1–P3, C2–H4
barrier 48 ± 1 kcal/mol, energy change -30 ± 1 kcal/mol